Lowest calculated barriers found (electronic energies, gas phase; relative to separate molecules; products apart, ions in contact; machine-learned potential, ±4 kJ/mol)

reaction, barrier, reaction energy (kJ/mol)
NO.O=C(Cl)CC1CCC1>>Cl.O=C(CC1CCC1)NO,27,-42
NO.O=C(Cl)CC1CCC1>>ONC(O)(Cl)CC1CCC1,141,-29
CC(=O)Cl.c1c[nH]cn1>>C[C@@]1(Cl)O[C@H]2C=N[C@@H]1N2,126,81
CC(=O)Cl.c1c[nH]cn1>>C[C@@]1(Cl)O[C@H]2N=C[C@@H]1N2,129,77
CC(=O)Cl.c1c[nH]cn1>>CC(=O)n1ccnc1.Cl,143,-19
CC(=O)Cl.c1c[nH]cn1>>C[C@@]1(Cl)O[C@@H]2N=C[C@H]1N2,146,87
CC(=O)Cl.c1c[nH]cn1>>C[C@@](O)(Cl)[C@@H]1C=NC=N1,196,37
CC(=O)Cl.c1c[nH]cn1>>C=C(Cl)OC1CN=CN1,201,95
CC(=O)Cl.c1c[nH]cn1>>CC(O)(Cl)n1ccnc1,232,-13
CC#CCC(=O)Cl.c1c[nH]cn1>>C=C=C(CC(=O)Cl)C1CN=CN1,177,-13
CC#CCC(=O)Cl.c1c[nH]cn1>>C/C(=C\CC(=O)Cl)C1C=NC=N1,215,-81
CC#CCC(=O)Cl.c1c[nH]cn1>>C/C=C(\CC(=O)Cl)n1ccnc1,257,-132
CC(=O)OCC(=O)Cl.c1c[nH]cn1>>CC(=O)OC[C@@]1(Cl)O[C@H]2C=N[C@@H]1N2,127,77
CC(=O)OCC(=O)Cl.c1c[nH]cn1>>CC(=O)OC[C@@]1(Cl)O[C@@H]2C=N[C@H]1N2,143,90
CC(=O)OCC(=O)Cl.c1c[nH]cn1>>CC(=O)OCC(=O)n1ccnc1.Cl,152,-9
CC(=O)OCC(=O)Cl.c1c[nH]cn1>>CC(=O)O[C@@H](C(=O)Cl)[C@@H]1C=NCN1,236,26
CC(=O)OCC(=O)Cl.c1c[nH]cn1>>CC(=O)O[C@@H](C(=O)Cl)[C@H]1C=NCN1,239,19
CC(=O)OCC(=O)Cl.c1c[nH]cn1>>CC(=O)OC[C@@](O)(Cl)[C@H]1N=C=CN1,396,299
CC(=O)CC(=O)Cl.c1c[nH]cn1>>C/C([O-])=C\C(=O)Cl.c1c[nH+]c[nH]1,46,38
CC(=O)CC(=O)Cl.c1c[nH]cn1>>C=C(CC(=O)Cl)OC1CNC=N1,195,54
CC(=O)CC(=O)Cl.c1c[nH]cn1>>CC(O)(CC(=O)Cl)n1ccnc1,210,-51
CC(=O)CC(=O)Cl.c1c[nH]cn1>>CC(=O)C[C@@](O)(Cl)[C@H]1C=NC=N1,211,15
CC(=O)CC(=O)Cl.c1c[nH]cn1>>CC(=O)CC(O)(Cl)n1ccnc1,221,-35
CC(C)(C)CC(=O)Cl.c1c[nH]cn1>>CC(C)(C)C=C=O.Cl.c1c[nH]cn1,113,120
CC(C)(C)CC(=O)Cl.c1c[nH]cn1>>CC(C)(C)CC(=O)n1ccnc1.Cl,146,-15
CC(C)(C)CC(=O)Cl.c1c[nH]cn1>>CC(C)(C)C[C@@]1(Cl)O[C@H]2C=N[C@@H]1N2,148,95
CN(C)CC(=O)Cl.c1c[nH]cn1>>CN(C)CC(=O)n1ccnc1.Cl,136,-14
CN(C)CC(=O)Cl.c1c[nH]cn1>>C1=NC=NC1.CN(C)/C=C(\O)Cl,184,136
CN(C)CC(=O)Cl.c1c[nH]cn1>>CN(C)CC(O)(Cl)n1ccnc1,227,-23
O=C(Cl)CF.c1c[nH]cn1>>[O-]C(Cl)(CF)n1cc[nH+]c1,19,12
O=C(Cl)CF.c1c[nH]cn1>>FC[C@@]1(Cl)O[C@@H]2C=N[C@H]1N2,123,76
O=C(Cl)CF.c1c[nH]cn1>>Cl.O=C(CF)n1ccnc1,145,-15
O=C(Cl)CF.c1c[nH]cn1>>F/C=C(/Cl)OC1CN=CN1,194,91
O=C(Cl)CF.c1c[nH]cn1>>O[C@@](Cl)(CF)[C@@H]1C=NC=N1,203,16
O=C(Cl)CF.c1c[nH]cn1>>OC(Cl)(CF)n1ccnc1,224,-20